Easiest reactions found, calculated (gas phase, electronic energies; relative to separate molecules; products apart, ions in contact; from a machine-learned potential)

{
  "reactant": "C/N=C1\\CC(C)\\C1=N\\C=O",
  "reactions_kcal_mol": [
    {
      "product": "C/N=C1\\OC=N[C@]12C[C@H]2C",
      "barrier": 41.6,
      "reaction_energy": -11.3,
      "error": 0.7
    },
    {
      "product": "C/N=C1\\C[C@H]2C[C@@]12/N=C\\O",
      "barrier": 49.6,
      "reaction_energy": 7.1,
      "error": 0.7
    },
    {
      "product": "CC1CC2=C1NC(=O)N2C",
      "barrier": 54.8,
      "reaction_energy": -14.0,
      "error": 1.0
    },
    {
      "product": "C=CC.CN=C=C=NC=O",
      "barrier": 64.0,
      "reaction_energy": 55.9,
      "error": 0.7,
      "type": "retro-[2+2] cycloaddition"
    }
  ]
}

---

{
  "reactant": "CSPC12CCC=C1NN2S",
  "reactions_kcal_mol": [
    {
      "product": "CSPC1(N=[SH+])CCC=C1[NH-]",
      "barrier": 15.9,
      "reaction_energy": -6.5,
      "error": 2.1,
      "type": "ring opening"
    },
    {
      "product": "CSPC1(N=S)CCCC1=N",
      "barrier": 19.3,
      "reaction_energy": -35.0,
      "error": 2.1
    },
    {
      "product": "CSPC1(N=S)CCC=C1N",
      "barrier": 31.9,
      "reaction_energy": -37.2,
      "error": 2.1
    }
  ]
}

---

{
  "reactant": "CP(C)C(CCC(=O)O)C(=O)[O-]",
  "reactions_kcal_mol": [
    {
      "product": "CP(C)C(C/C=C(/[O-])O)C(=O)O",
      "barrier": 17.7,
      "reaction_energy": 17.1,
      "error": 0.8,
      "type": "[1,5] hydrogen shift"
    },
    {
      "product": "CP(C)/C(CCC(=O)O)=C(/[O-])O",
      "barrier": 43.7,
      "reaction_energy": 5.7,
      "error": 0.8,
      "type": "[1,3] hydrogen shift"
    },
    {
      "product": "C=C([O-])O.CP(C)C1COC1=O",
      "barrier": 58.2,
      "reaction_energy": 48.0,
      "error": 0.8
    },
    {
      "product": "CP(C)C1CCOC1=O.O=[C-]O",
      "barrier": 63.7,
      "reaction_energy": 46.2,
      "error": 0.8
    }
  ]
}

---

{
  "reactant": "C=C(C)C(CF)SCC",
  "reactions_kcal_mol": [
    {
      "product": "CC(C)=CCF.CC=S",
      "barrier": 43.4,
      "reaction_energy": 21.3,
      "error": 0.6
    },
    {
      "product": "C=C(C)C(=C)SCC.F",
      "barrier": 63.5,
      "reaction_energy": 8.9,
      "error": 0.6,
      "type": "loss of hydrogen fluoride"
    },
    {
      "product": "C=C.C=C(C)C(S)CF",
      "barrier": 78.5,
      "reaction_energy": 26.1,
      "error": 0.6,
      "type": "loss of ethylene"
    },
    {
      "product": "CCS[C@H]1[C@H](F)C1(C)C",
      "barrier": 79.6,
      "reaction_energy": 7.3,
      "error": 2.1
    },
    {
      "product": "CC1(C)CCSC1CF",
      "barrier": 93.6,
      "reaction_energy": -19.5,
      "error": 0.7
    }
  ]
}

---

{
  "reactant": "CC(=C/Br)/C=C1/OC1O",
  "reactions_kcal_mol": [
    {
      "product": "CC(=C/Br)/C=C(/O)C=O",
      "barrier": 21.9,
      "reaction_energy": -27.3,
      "error": 0.6
    },
    {
      "product": "C/C(=C/Br)CC(=O)C=O",
      "barrier": 31.4,
      "reaction_energy": -28.3,
      "error": 0.6
    },
    {
      "product": "C/C(=C\\C(=O)C=O)CBr",
      "barrier": 38.9,
      "reaction_energy": -30.7,
      "error": 0.6
    },
    {
      "product": "CC1=C[C@]2(O[C@@H]2O)[C@@H]1Br",
      "barrier": 40.4,
      "reaction_energy": 0.3,
      "error": 0.6,
      "type": "ring closure (ring of 4)"
    }
  ]
}

---

{
  "reactant": "N#CSB1SS1",
  "reactions_kcal_mol": [
    {
      "product": "[S+]#CN=[B-]1SS1",
      "barrier": 33.2,
      "reaction_energy": -16.7,
      "error": 0.5,
      "type": "[1,3] shift of a group"
    },
    {
      "product": "N#CSSB=S",
      "barrier": 44.8,
      "reaction_energy": 5.9,
      "error": 2.1
    },
    {
      "product": "N#CSS[B-]#[S+]",
      "barrier": 71.4,
      "reaction_energy": 6.0,
      "error": 2.0
    },
    {
      "product": "[C-]#[N+]B1SSS1",
      "barrier": 71.9,
      "reaction_energy": -7.4,
      "error": 0.4
    }
  ]
}

---

{
  "reactant": "B/C=C(\\C)SC.C=C(F)C#CF",
  "reactions_kcal_mol": [
    {
      "product": "C=C(F)/C(B/C=C(\\C)SC)=C\\F",
      "barrier": 2.4,
      "reaction_energy": -69.1,
      "error": 0.9,
      "type": "addition"
    },
    {
      "product": "B[C@H]1C(F)=C=C(F)C[C@]1(C)SC",
      "barrier": 12.1,
      "reaction_energy": -31.4,
      "error": 0.9,
      "type": "[4+2] cycloaddition"
    },
    {
      "product": "B/C(F)=C(\\C=C(/C)SC)C(=C)F",
      "barrier": 14.7,
      "reaction_energy": -53.4,
      "error": 0.9
    },
    {
      "product": "BC(C(=C)SC)/C(=C/F)C(=C)F",
      "barrier": 35.7,
      "reaction_energy": -47.9,
      "error": 2.2,
      "type": "addition"
    },
    {
      "product": "B/C=C(\\C)SCC(F)=C=C(C)F",
      "barrier": 59.9,
      "reaction_energy": -41.9,
      "error": 0.8,
      "type": "addition"
    }
  ]
}

---

{
  "reactant": "C/C=C\\C(C)F.CNC(=S)CS",
  "reactions_kcal_mol": [
    {
      "product": "C/N=C(/CS)S[C@H](C)C[C@@H](C)F",
      "barrier": 45.0,
      "reaction_energy": -7.6,
      "error": 0.8,
      "type": "addition"
    },
    {
      "product": "C/N=C(/S)CS.C=CCC(C)F",
      "barrier": 50.3,
      "reaction_energy": 16.2,
      "error": 0.9
    },
    {
      "product": "CC[C@H]([C@H](C)F)N(C)C(=S)CS",
      "barrier": 65.8,
      "reaction_energy": -14.7,
      "error": 0.8,
      "type": "addition"
    }
  ]
}

---

{
  "reactant": "CC(CN)OC#C/N=C(\\O)F",
  "reactions_kcal_mol": [
    {
      "product": "CC(CN)OC=C=NC(=O)F",
      "barrier": 25.9,
      "reaction_energy": -18.0,
      "error": 0.8,
      "type": "[1,5] hydrogen shift"
    },
    {
      "product": "C=CCN.O=C=C/N=C(\\O)F",
      "barrier": 33.8,
      "reaction_energy": -3.8,
      "error": 0.8
    },
    {
      "product": "C/C=C\\N.O=C=C/N=C(\\O)F",
      "barrier": 34.8,
      "reaction_energy": -10.2,
      "error": 0.8
    },
    {
      "product": "C/C=C\\N.OC#C/N=C(\\O)F",
      "barrier": 60.0,
      "reaction_energy": 15.5,
      "error": 0.8
    }
  ]
}

---

{
  "reactant": "C1SC2CN12",
  "reactions_kcal_mol": [
    {
      "product": "C=NCC=S",
      "barrier": 24.9,
      "reaction_energy": -16.0,
      "error": 2.0
    },
    {
      "product": "[S-]C[N+]1=CC1",
      "barrier": 50.6,
      "reaction_energy": 40.8,
      "error": 0.4,
      "type": "ring opening"
    },
    {
      "product": "C=C/N=C\\S",
      "barrier": 53.1,
      "reaction_energy": -24.0,
      "error": 2.1
    },
    {
      "product": "C=NC1CS1",
      "barrier": 59.6,
      "reaction_energy": -21.1,
      "error": 2.0
    }
  ]
}

---

{
  "reactant": "C=C(F)C(Cl)(SC)C(F)=C=O",
  "reactions_kcal_mol": [
    {
      "product": "CS[C@]1(Cl)[C@]2(F)CC(=O)[C@@]21F",
      "barrier": 19.4,
      "reaction_energy": 0.1,
      "error": 0.8
    },
    {
      "product": "C=C(F)/C(SC)=C(/F)C(=O)Cl",
      "barrier": 19.4,
      "reaction_energy": -25.1,
      "error": 0.8,
      "type": "[1,3] shift of a group"
    },
    {
      "product": "C=C(F)/C(SC)=C(\\F)C(=O)Cl",
      "barrier": 30.2,
      "reaction_energy": -23.4,
      "error": 0.8,
      "type": "[1,3] shift of a group"
    },
    {
      "product": "C/C(F)=C(/Cl)C(F)=C=O.C=S",
      "barrier": 43.7,
      "reaction_energy": 21.0,
      "error": 0.8
    },
    {
      "product": "C=C(F)/C(Cl)=C(/F)C=O.C=S",
      "barrier": 44.0,
      "reaction_energy": 11.0,
      "error": 0.8
    },
    {
      "product": "C=C(F)/C(Cl)=C(\\F)C=O.C=S",
      "barrier": 45.6,
      "reaction_energy": 12.4,
      "error": 0.8
    }
  ]
}

---

{
  "reactant": "NCC[C@H]1N=C[C@H]1S",
  "reactions_kcal_mol": [
    {
      "product": "NCC/C=N\\C=C\\S",
      "barrier": 30.5,
      "reaction_energy": -6.5,
      "error": 0.6,
      "type": "ring opening"
    },
    {
      "product": "S[C@@H]1[C@@H]2NCC[C@H]1N2",
      "barrier": 48.9,
      "reaction_energy": -9.0,
      "error": 0.6
    },
    {
      "product": "C=CN.SC1C=NC1",
      "barrier": 53.3,
      "reaction_energy": 21.0,
      "error": 0.6
    },
    {
      "product": "NCCC/N=C\\C=S",
      "barrier": 63.7,
      "reaction_energy": -3.8,
      "error": 0.6
    },
    {
      "product": "SCC1CCNC=N1",
      "barrier": 65.3,
      "reaction_energy": -32.9,
      "error": 0.6
    },
    {
      "product": "C#N.NCC/C=C/S",
      "barrier": 71.1,
      "reaction_energy": -0.1,
      "error": 0.7,
      "type": "retro-[2+2] cycloaddition"
    }
  ]
}